Computed reactions, easiest found (gas phase, no zero-point energy; relative to separate molecules; products apart, ions in contact; closed-shell steps only; machine-learned potential)

C=C(C)C(C)(C)/C=C/F
  C=C1CC(CF)C1(C)C   barrier 264 ± 9 kJ/mol, ΔE 7 ± 3 kJ/mol
  C#CC(C)(C)C(=C)C.F   barrier 316 ± 3 kJ/mol, ΔE 98 ± 3 kJ/mol  (loss of hydrogen fluoride)

COC(Cl)C(C)(C)C#N
  CC(C)(C#N)C=O.CCl   barrier 319 ± 3 kJ/mol, ΔE 38 ± 3 kJ/mol  (loss of chloromethane)
  CC1(C)C(=N)COC1Cl   barrier 413 ± 3 kJ/mol, ΔE -8 ± 3 kJ/mol
  CO[C@H](Cl)[C@@]1(C)CC1=N   barrier 471 ± 3 kJ/mol, ΔE 155 ± 3 kJ/mol

CSC/C(F)=C\S
  C=C(F)C=S.CS   barrier 135 ± 2 kJ/mol, ΔE 85 ± 2 kJ/mol  (loss of methanethiol)
  C=C(F)CS.C=S   barrier 189 ± 2 kJ/mol, ΔE 109 ± 2 kJ/mol
  CSCC(F)C=S   barrier 209 ± 2 kJ/mol, ΔE 8 ± 2 kJ/mol
  CSCC#CS.F   barrier 306 ± 2 kJ/mol, ΔE 110 ± 2 kJ/mol  (loss of hydrogen fluoride)

COC1=CC(O)(Br)C1
  Br.COC1=CC(=O)C1   barrier 73 ± 2 kJ/mol, ΔE 16 ± 2 kJ/mol  (loss of hydrogen bromide)
  C=C(/C=C(/O)Br)OC   barrier 158 ± 2 kJ/mol, ΔE -5 ± 2 kJ/mol  (ring opening)
  C=C(/C=C(\O)Br)OC   barrier 183 ± 2 kJ/mol, ΔE -31 ± 2 kJ/mol  (ring opening)
  C=C(CC(=O)Br)OC   barrier 273 ± 2 kJ/mol, ΔE -86 ± 2 kJ/mol

B[C@H](CC)[C@H](N)OC
  BC(C=N)CC.CO   barrier 221 ± 2 kJ/mol, ΔE 72 ± 2 kJ/mol  (loss of methanol)

C/N=C(\C)C(C)CBr
  Br.C=C(C)/C(C)=N/C   barrier 239 ± 3 kJ/mol, ΔE 76 ± 3 kJ/mol  (loss of hydrogen bromide)
  C=C(C)C(C)(Br)NC   barrier 244 ± 2 kJ/mol, ΔE 9 ± 2 kJ/mol
  C=C(C)/C(C)=[NH+]/C.[Br-]   barrier 258 ± 3 kJ/mol, ΔE 19 ± 3 kJ/mol  (loss of bromide)
  CN/C(C)=C(/C)CBr   barrier 273 ± 2 kJ/mol, ΔE 14 ± 2 kJ/mol  ([1,3] hydrogen shift)
  CN/C(C)=C(\C)CBr   barrier 277 ± 2 kJ/mol, ΔE 14 ± 2 kJ/mol  ([1,3] hydrogen shift)
  CCC(Br)/C(C)=N/C   barrier 281 ± 3 kJ/mol, ΔE -3 ± 2 kJ/mol
  C/C=C/Br.C[C]NC   barrier 302 ± 2 kJ/mol, ΔE 256 ± 2 kJ/mol

CCC#C/C=C\C#N
  CC=C=C1C=CC1=N   barrier 259 ± 2 kJ/mol, ΔE 110 ± 2 kJ/mol
  C#C/C=C(\C#N)CC   barrier 544 ± 3 kJ/mol, ΔE 9 ± 2 kJ/mol

OCC1C=C(F)CCS1
  C=O.FC1C=CSCC1   barrier 213 ± 3 kJ/mol, ΔE 73 ± 3 kJ/mol  (loss of formaldehyde)
  C=C1C=C(F)CCS1.O   barrier 280 ± 3 kJ/mol, ΔE 22 ± 3 kJ/mol  (loss of water)
  F[C@]12CCS[C@H](CO1)C2   barrier 304 ± 3 kJ/mol, ΔE -67 ± 3 kJ/mol
  C=C/C(F)=C\C(S)CO   barrier 320 ± 3 kJ/mol, ΔE 71 ± 3 kJ/mol
  F.OCC1C=C=CCS1   barrier 376 ± 3 kJ/mol, ΔE 196 ± 3 kJ/mol  (loss of hydrogen fluoride)
  C=O.FC1=CCSCC1   barrier 404 ± 3 kJ/mol, ΔE 82 ± 3 kJ/mol  (loss of formaldehyde)

CC[C@]1(C)CC[C@@]1(P)Cl
  CCC1(C)CCC1=P.Cl   barrier 206 ± 3 kJ/mol, ΔE 70 ± 3 kJ/mol  (loss of hydrogen chloride)
  CCC1(C)CC=C1P.Cl   barrier 230 ± 3 kJ/mol, ΔE 86 ± 3 kJ/mol  (loss of hydrogen chloride)
  C=C.CC/C(C)=C(\P)Cl   barrier 291 ± 9 kJ/mol, ΔE 96 ± 3 kJ/mol  (retro-[2+2] cycloaddition)
  CCC(C)CCC(=P)Cl   barrier 308 ± 3 kJ/mol, ΔE -9 ± 3 kJ/mol
  C=C(C)CC.C=C(P)Cl   barrier 311 ± 9 kJ/mol, ΔE 96 ± 3 kJ/mol  (retro-[2+2] cycloaddition)
  CCC(C)(CC)C(=P)Cl   barrier 355 ± 3 kJ/mol, ΔE -13 ± 3 kJ/mol

CCC1=NNSC(CC)=C1Br
  CCC(=S)/C(Br)=C(/CC)N=N   barrier 136 ± 3 kJ/mol, ΔE 62 ± 3 kJ/mol  (ring opening)
  CCC1=NN=S=C(CC)C1Br   barrier 169 ± 3 kJ/mol, ΔE 45 ± 3 kJ/mol  ([1,4] hydrogen shift)
  CCC1=[NH+][N-]SC(CC)=C1Br   barrier 258 ± 3 kJ/mol, ΔE 70 ± 3 kJ/mol  ([1,2] hydrogen shift)
  C/C=C1/NNSC(CC)=C1Br   barrier 288 ± 3 kJ/mol, ΔE 45 ± 3 kJ/mol  ([1,3] hydrogen shift)
  CCC1=N[NH+]([S-])C(CC)=C1Br   barrier 306 ± 9 kJ/mol, ΔE 62 ± 3 kJ/mol  ([1,2] shift of a group)
  CCN=C=C(Br)/C(CC)=[S+]\[NH-]   barrier 340 ± 3 kJ/mol, ΔE 114 ± 3 kJ/mol

O=C(O)OCS.S=C1C(Cl)N1S
  O=C(O)OCS[C@]1(S)[C@@H](Cl)N1S   barrier 102 ± 4 kJ/mol, ΔE -75 ± 4 kJ/mol  (addition)
  O=C(OCS)OS[C@H]1[C@@H](Cl)N1S   barrier 192 ± 4 kJ/mol, ΔE 15 ± 4 kJ/mol  (addition)

F/C(Cl)=C1\CN1.O=C=C=C(N=O)N1OO1
  O=N/C(=C/C(=O)C(F)(Cl)C1=NC1)N1OO1   barrier 83 ± 9 kJ/mol, ΔE -170 ± 9 kJ/mol  (addition)